Computed activation energies (gas phase, no zero-point energy; relative to separate molecules; machine-learned potential, ±3 kJ/mol)

{"reactant": "C=[N+](C)[O-].OCC[SiH2]Cl", "reactions_kj_mol": [{"product": "CN(CCl)O[SiH2]CCO", "barrier": 77}, {"product": "CN(O)C[SiH](Cl)CCO", "barrier": 119, "type": "addition"}, {"product": "C=NC.OCC[SiH](O)Cl", "barrier": 124}, {"product": "CN(CCCO)O[SiH2]Cl", "barrier": 170}, {"product": "C=NO.COCC[SiH2]Cl", "barrier": 291}]}
{"reactant": "CCO.N[SiH2]Cl", "reactions_kj_mol": [{"product": "CCO[SiH2]N.Cl", "barrier": 42}, {"product": "CCO[SiH](N)Cl.[H][H]", "barrier": 114}, {"product": "N[SiH](Cl)CCO.[H][H]", "barrier": 305}]}